Easiest reactions found, calculated (electronic energies, gas phase; products apart; from a machine-learned potential)

reaction, barrier, reaction energy (kJ/mol)
C/C=C1/CNCC1Cl >> C=CC1=CCNC1.Cl  186 ± 2  71 ± 2
C/C=C1/CNCC1Cl >> CC(Cl)C1=CCNC1  203 ± 2  1 ± 2
C/C=C1/CNCC1Cl >> C/C=C1\C=CNC1.Cl  223 ± 2  46 ± 2
C/C=C1/CNCC1Cl >> C=NC/C(=C\Cl)CC  313 ± 2  62 ± 2
C/C=C1/CNCC1Cl >> C=NC/C(=C/Cl)CC  318 ± 2  61 ± 2
C/C=C1/CNCC1Cl >> C=C(CC)C(Cl)C=N  340 ± 9  32 ± 2
C/C=C1/CNCC1Cl >> C=CC(=C)C(Cl)CN  346 ± 2  42 ± 2
C/C=C1/CNCC1Cl >> CC[C@]12CN1C[C@H]2Cl  388 ± 3  112 ± 2
C/C=C1/CNCC1Cl >> C=NCC(Cl)/C=C\C  466 ± 2  61 ± 2
O=C(/C=C(\O)c1ccco1)CCl >> O=C(/C=C(\O)CCl)c1ccco1  13 ± 4  0 ± 4
O=C(/C=C(\O)c1ccco1)CCl >> CCl.O=C=CC(=O)c1ccco1  277 ± 4  101 ± 4